Loss of water: 15 computed examples (electronic energies, gas phase; products apart; closed-shell steps only; machine-learned potential)

barrier, reaction energy in kcal/mol
CS[C@@]1(F)CCC[C@@]1(C)O → C=C1CCCC1(F)SC.O: 72.2 ± 0.7, +17.3 ± 0.7
C[C@@H]1C[C@@](N)(O)C[C@H]1O → C[C@@H]1CC(N)=C[C@H]1O.O: 55.0 ± 0.7, +10.9 ± 0.6
C=CC(C)(O)/C=C/O → C=CC(=C)/C=C/O.O: 64.9 ± 0.3, +10.3 ± 0.3
NCC/N=C(\O)C(N)(N)O → N=C(N)/C(O)=N/CCN.O: 43.8 ± 0.7, +0.3 ± 0.7
CNC(O)=C=CNSC → CNC#C/C=N/SC.O: 45.3 ± 0.6, +12.5 ± 0.6
C/C(O)=C(\C)C(F)NO → C/C(O)=C(\C)C(=N)F.O: 69.4 ± 0.7, -29.4 ± 0.6
C[C@@H]1C[C@@](N)(O)C[C@H]1O → C[C@@H]1CC(=N)C[C@H]1O.O: 53.8 ± 0.6, +10.2 ± 0.6
C=C/C=N\C(N)NO → C=C/C=N\C(=N)N.O: 64.1 ± 0.6, -39.6 ± 0.6
CONC(O)(O)OC → CONC(=O)OC.O: 41.9 ± 0.6, -4.3 ± 0.6
CC[C@@H]1C[C@H](O)N1 → CCC1CC=N1.O: 58.3 ± 0.5, +16.4 ± 0.5
C/C(N)=C(\O)S → CC(N)=C=S.O: 44.0 ± 0.4, +21.2 ± 0.4
CC1(C)CCCNC1O → CC1(C)C=NCCC1.O: 49.6 ± 0.6, +11.8 ± 0.6
CC[C@@](C)(F)[C@](C)(O)OC → C=C(OC)C(C)(F)CC.O: 65.9 ± 0.7, +15.7 ± 0.7
C/C=C1\CC1(O)O → C/C=C1\CC1=O.O: 50.3 ± 0.3, +15.4 ± 0.3
CO[C@@](C)(O)[C@@H](O)NON → C=C(OC)C(O)NON.O: 75.9 ± 0.7, +22.9 ± 0.7